Lowest calculated barriers found (gas phase, electronic energies; products apart; closed-shell steps only; from a machine-learned potential, ±0.03 eV)

C[C@@]1(Cl)OCCC(=O)[C@H]1Cl
- CC1=C(Cl)C(=O)CCO1.Cl: Ea = 1.57 eV   energy change 0.53 eV
- C=C1OCCC(=O)C1Cl.Cl: Ea = 1.80 eV   energy change 1.02 eV
- CC(=O)C(Cl)C(=O)CCCl: Ea = 2.93 eV   energy change 0.14 eV
- CC1(Cl)OCCC(O)=C1Cl: Ea = 3.28 eV   energy change 0.18 eV
- C[C@@]1(Cl)OCC=C(O)[C@H]1Cl: Ea = 3.31 eV   energy change 0.40 eV
- C=C(Cl)C(Cl)C(=O)CCO: Ea = 3.41 eV   energy change 0.83 eV
CCN([C@H](C)N)[C@@H](F)CO
- CCN(/C=C/O)C(C)N.F: Ea = 1.52 eV   energy change 0.78 eV
- CC=N.CCNC(F)CO: Ea = 2.68 eV   energy change 0.60 eV
- C=CN.CCNC(F)CO: Ea = 3.11 eV   energy change 0.73 eV
- C=C.C[C@H](N)N[C@@H](F)CO: Ea = 3.31 eV   energy change 0.73 eV
- CC[NH+](/C=C/[O-])C(C)N.F: Ea = 3.38 eV   energy change 1.71 eV
- CC(N)/N=C/CO.CCF: Ea = 3.46 eV   energy change 0.61 eV
- CCNC(C)/N=C/CO.F: Ea = 3.57 eV   energy change 0.60 eV
- CCN1[C@H](C)NC[C@@H]1F.O: Ea = 3.81 eV   energy change -0.10 eV
CC(CON)/C(O)=C/O
- C[C@@H](CON)[C@H](O)C=O: Ea = 2.69 eV   energy change -0.25 eV